Addition, calculated barrier (electronic energies, gas phase; relative to separate molecules; closed-shell steps only; from a machine-learned potential)

barrier in kJ/mol
O=C(O)C[N+](=O)[O-].S>>O=C(O)CN(O)OS  153 ± 2
NCCC(=O)O.c1ccoc1>>NCCC(=O)OC1CC=CO1  163 ± 3
C1=CCC=C1.O=C(O)COc1ccccc1>>O/C(=C\Oc1ccccc1)OC1CC=CC1  211 ± 3
O=C(O)CCCO.S>>OCCCC(O)(O)S  179 ± 2
N#CCC(=O)O.[N-]=[N+]=N>>[N-]=[N+]=N/N=C/CC(=O)O  193 ± 3
CC1=NOC1=O.CP(C)OCN>>CP(C)OCNC1(C)NOC1=O  151 ± 4
Cl.O=C(O)Cc1ccco1>>O=C(O)CC1(Cl)CC=CO1  134 ± 3
CPC(C)=S.SC1C=CC1>>CP[C@H](C)SS[C@H]1C=CC1  199 ± 9
C=P.CCC(=O)O>>CCC(=O)OCP  117 ± 2
CP(C)CC(=O)O.Nc1ccccc1>>CP(C)CC(O)(O)C1C=CC=CC1=N  169 ± 4
CCCC(=O)O.P>>CCCC(O)OP  286 ± 2
O=C(O)COC(F)(F)F.Oc1ccccc1>>O=C(COC(F)(F)F)OC1C=C(O)C=CC1  180 ± 5
Nc1ccccc1.O=C(O)CO>>OCC(O)(O)Nc1ccccc1  158 ± 4
C#CCC(=O)O.FB(F)F>>C#CC/C(O)=[O+]/[B-](F)(F)F  116 ± 3
C=P.O=C(O)CF>>O=C(CF)OCP  120 ± 2
C/N=C(\N)O.C=C=CC1SS1>>C=NC(N)(O)/C(C)=C/C1SS1  167 ± 3
C1=CCC=C1.O=C(O)CS>>O=C(CS)OC1C=CCC1  126 ± 3
C1=CCC=C1.CC(=O)CCC(=O)O>>O=C(O)CCC(=O)CC1C=CCC1  225 ± 2
COc1ccc(CC(=O)O)cc1.Cl>>COc1ccc(CC(O)(O)Cl)cc1  99 ± 4
C#N.O=C(O)CCCO>>N=COCCCC(=O)O  230 ± 3
C=CO.NC(=O)CC(=O)O>>NC(CC(=O)O)OCC=O  273 ± 3
C#CCCC(=O)O.C=P>>C#CC/C=C(\O)OPC  126 ± 3
O=C(O)C[SiH3].c1cc[nH]c1>>O=C(C[SiH3])OC1CC=CN1  134 ± 3
CC(=O)NCC(=O)O.O=COO>>C=C(NCC(=O)O)OC(O)OO  182 ± 4
O=C(O)CS.P>>OC(CS)OP  274 ± 2